Reactions found by calculation (electronic energies, gas phase; relative to separate molecules; closed-shell steps only)

CN1C(=O)[CH:1]=C[NH:2][CH:3]1[OH:4] → CN(C(=O)[CH2:1]C=[NH:2])[CH:3]=[O:4] (rearrangement): broken N2-C3, O4-H5; formed C1-H5; barrier 43.3 ± 0.7 kcal/mol, ΔE 5.0 ± 0.7 kcal/mol

CN1C(=[O:1])C=CNC1[OH:2] → CN1C([OH:1])=CC=[NH+]C1[O-:2] ([1,5] hydrogen shift): broken O2-H3; formed O1-H3; barrier 58.4 ± 0.6 kcal/mol, ΔE 29.1 ± 0.6 kcal/mol

C[N:1]1C(=[O:2])C=CN[CH:3]1[OH:4] → C/[N:1]=C(/C=C\N[CH:3]=[O:4])[OH:2] (rearrangement): broken N1-C3, O4-H5; formed O2-H5; barrier 62.2 ± 0.6 kcal/mol, ΔE 6.7 ± 0.7 kcal/mol

S=[C:2]=C1CCC(=[CH2:1])[CH2:4][O:3]1 → S=[C:2]1C(=[O:3])CCC(=[CH2:4])[CH2:1]1 ([3,3] sigmatropic shift): broken O3-C4; formed C1-C2; barrier 34.0 ± 0.6 kcal/mol, ΔE -28.7 ± 0.6 kcal/mol

C=C1CO[C:2](=[C:3]=S)C[CH2:1]1 → C=C1CO[C@@:2]2([CH:3]=S)C[C@@H:1]12 (rearrangement): broken C1-H4; formed C1-C2, C3-H4; barrier 77.3 ± 2.1 kcal/mol, ΔE 0.9 ± 0.6 kcal/mol

C=C1C[CH2:1][C:2](=C=S)[O:3]C1 → C=C(C[CH:1]=[C:2]=C=S)C[OH:3] (rearrangement): broken C1-H4, C2-O3; formed O3-H4; barrier 82.1 ± 0.7 kcal/mol, ΔE 16.0 ± 0.6 kcal/mol

C/[CH:1]=N/C=[CH:2]/O.O=C=C1N2C[CH:3]12 → C[C@H:1](/N=C/[CH2:2]O)[C@:3]12CN1C2=C=O (addition): broken C3-H4; formed C1-C3, C2-H4; barrier 72.3 ± 0.8 kcal/mol, ΔE -20.3 ± 0.8 kcal/mol

FC(F)[C@H]1[C@H:1]2[C@@H:2]([Br:4])[C@H:3]12 → FC(F)[C@H]1[C@@H:1]([Br:4])[CH:2]=[CH:3]1 (rearrangement): broken C1-C3, C2-Br4; formed C1-Br4; barrier 34.5 ± 0.6 kcal/mol, ΔE -18.4 ± 0.6 kcal/mol

FC(F)[C@H:4]1[C@H:1]2[C@@H:2](Br)[C@@H:3]21 → FC(F)/[CH:4]=[CH:1]\[CH:3]=[CH:2]\Br (rearrangement): broken C1-C2, C3-C4; barrier 46.0 ± 0.6 kcal/mol, ΔE -25.1 ± 0.6 kcal/mol

F[CH:4](F)[C@H:3]1[C@H:1]2[C@@H](Br)[C@@H:2]21 → F[C:4]1(F)[CH2:2]C(Br)[CH:1]=[CH:3]1 (rearrangement): broken C1-C2, C2-C3, C4-H5; formed C2-C4, C2-H5; barrier 59.2 ± 2.1 kcal/mol, ΔE -46.3 ± 0.6 kcal/mol

F[CH:3]([C@H:2]1[C@H]2[C@@H](Br)[C@@H:1]21)[F:4] → F[C@H:3]1[C@H:1]2[C@H]([C@H]2Br)[C@@H:2]1[F:4] (rearrangement): broken C1-C2, C3-F4; formed C1-C3, C2-F4; barrier 78.8 ± 0.6 kcal/mol, ΔE -6.3 ± 0.6 kcal/mol